Computed reactions and their energies (gas phase, electronic energies; products apart; ±2 kJ/mol)

Reactions of CC(C=O)(CS)CBr

| product | reaction energy (kJ/mol) | kind |
|---|---|---|
| C/C(=C\O)CBr.C=S | +140 |  |
| C[C@@]1(CBr)CS[C@@H]1O | +18 |  |
| CC(Br)(C=O)CCS | -2 |  |
| CCC(S)(C=O)CBr | 0 |  |